Easiest calculated reactions found for ClC1=CC1, by partner (gas phase, electronic energies; relative to separate molecules; from a machine-learned potential, ±2 kJ/mol)

borane: B/C=C(\C)Cl, barrier 28 kJ/mol, ΔE -328 kJ/mol
1,3-butadiene: Cl[C@@]12CC=CC[C@@H]1C2, barrier 53 kJ/mol, ΔE -307 kJ/mol
dimethylamine: C[NH+](C)C1(Cl)[CH-]C1, barrier 63 kJ/mol, ΔE 49 kJ/mol
imidazole: Cl[C@@]12C[C@@H]1[C@H]1C=N[C@@H]2N1, barrier 73 kJ/mol, ΔE -118 kJ/mol
ammonia: [NH3+]C1(Cl)[CH-]C1, barrier 118 kJ/mol, ΔE 108 kJ/mol